Isomers, calculated energies in kcal/mol (gas phase, electronic energies; best shapes found; from a machine-learned potential, ±0.6 kcal/mol)

| isomer | energy |
|---|---|
| C=C(CS)C(C)C(C)=O | 0 |
| C=C(CS)C(C)CC=O | 8 |
| C=C(CS)[C@H](C)[C@H]1CO1 | 27 |